[1,2] hydrogen shift: 12 computed examples (gas phase, no zero-point energy; closed-shell steps only)

reaction energy, barrier in kJ/mol
NC1=C(S)CC1=O | [NH2+]=C1C(=O)CC1[S-] | 135 ± 2 | 166 ± 2
CN1CN=NC1=O | Cn1c[nH+]nc1[O-] | -26 ± 2 | 177 ± 2
C/C(=C\C(C)(C)C=O)CN=O | CC(/C=[NH+]\[O-])=C\C(C)(C)C=O | -39 ± 3 | 190 ± 3
CC(C)(S)C1=NNC1 | CC(C)(S)C1[CH-][NH+]=N1 | 113 ± 2 | 209 ± 2
C[C@@H](C(N)=O)[C@H](C)NO | C[C@@H](C(N)=O)[C@H](C)[NH2+][O-] | 63 ± 3 | 210 ± 3
BC1=NCSC1 | [BH2-]=C1CSC=[NH+]1 | 26 ± 2 | 230 ± 2
CC1(C#CCl)OC=CO1 | CC1(C#CCl)O[C]CO1 | 147 ± 3 | 246 ± 3
CC/C=C/C(C)C#CN | CC/C=C/C(C)=C\[C]N | 41 ± 3 | 252 ± 3
CCC(NC)C(=O)OC | CC/C([NH2+]C)=C(/[O-])OC | 141 ± 3 | 292 ± 3
CC1=C(PCl)CN=CC1 | CC1=C(PCl)CN[C]C1 | 144 ± 3 | 342 ± 3
CN(C)C#N | [CH2-][NH+](C)C#N | 327 ± 1 | 381 ± 2
CN1CNNCC1O | CN1CN[NH2+][CH-]C1O | 243 ± 2 | 383 ± 3